Isomers, calculated energies in kcal/mol (gas phase, electronic energies; best shapes found)

| isomer | energy |
|---|---|
| CC(C)(C)C1C=CCC=C1 | 0.0 |
| CC(C)(C)C1=C[C@@H]2C[C@@H]2C1 | 9.2 ± 0.4 |
| CC(C)(C)[C@@H]1[C@H]2C=CC[C@H]21 | 10.6 ± 0.4 |
| CC(C)(C)[C@@H]1[C@@H]2C=CC[C@@H]21 | 16.8 ± 0.4 |

| isomer | energy |
|---|---|
| CC1(S)CCNC1 | 0.0 |
| CNCCC(C)=S | 12.8 ± 0.5 |
| CNCCC1CS1 | 15.0 ± 0.5 |
| C=C(S)CCNC | 16.2 ± 0.5 |

| isomer | energy |
|---|---|
| C=Nc1noc(C)c1C | 0.0 |
| C=NC(=N)C1(C)CC1=O | 17.8 ± 0.6 |
| C=NC1=C(C)C(=C)ON1 | 27.3 ± 0.6 |
| C=c1o[nH]/c(=N/C)c1=C | 32.4 ± 0.6 |

| isomer | energy |
|---|---|
| NOC#CN1CCC(=O)C1 | 0.0 |
| C=C1CCN(C#CON)O1 | 47.2 ± 0.7 |
| C=C1CCN(C#C[NH2+][O-])O1 | 72.2 ± 0.7 |

| isomer | energy |
|---|---|
| NC[C@H]1C=C[C@H](C(F)(F)F)C=C1 | 0.0 |
| FC(F)(F)[C@@H]1C=C[C@H]2CN[C@H]2C1 | 7.5 ± 0.8 |
| NC[C@@H]1[C@H]2C=C(C(F)(F)F)C[C@H]21 | 11.6 ± 0.8 |

| isomer | energy |
|---|---|
| NC1C=CC(=CCO)C=C1 | 0.0 |
| N[C@H]1C=C[C@@H]([C@@H]2CO2)C=C1 | 18.6 ± 0.7 |
| NC1=C[C@@H]2[C@H](C1)[C@@H]2[C@@H]1CO1 | 24.5 ± 0.7 |
| C1=C[C@H]2N[C@H]2C[C@H]1[C@@H]1CO1 | 30.0 ± 0.7 |
| C1=C[C@@H]2N[C@@H]2C[C@@H]1[C@@H]1CO1 | 32.5 ± 0.7 |

| isomer | energy |
|---|---|
| CC1=C(C)OC(C)(N)C1 | 0.0 |
| CC(=N)OC(C)=C(C)C | 11.4 ± 0.6 |
| C=C(C)[C@@]1(C)N[C@H](C)O1 | 29.6 ± 0.6 |

| isomer | energy |
|---|---|
| CC(=O)C[C@H]1C=C[C@@H](C(F)(F)F)C=C1 | 0.0 |
| CC(=O)CC1C=CC(C(F)(F)F)=CC1 | 0.3 ± 1.0 |
| CC1=C[C@@H]2C=C[C@H](C(F)(F)F)C[C@@H]2O1 | 0.5 ± 1.0 |
| C=C(O)C[C@H]1C=C[C@@H](C(F)(F)F)C=C1 | 11.6 ± 1.0 |
| CC(=O)C[C@@H]1[C@@H]2C=C(C(F)(F)F)C[C@@H]21 | 12.2 ± 1.0 |
| CC(=O)CC1=C[C@@H]2[C@H](C1)[C@@H]2C(F)(F)F | 13.5 ± 1.0 |

| isomer | energy |
|---|---|
| C[N+](C)=C(O)S[B-](=N)/N=C(/Cl)Br | 0.0 |
| C[N+](C)=C(O)S[B-]12NN1C2(Cl)Br | 53.4 ± 0.8 |
| CN(C)C(=O)[SH+][B-]12NN1C2(Cl)Br | 65.3 ± 0.8 |

| isomer | energy |
|---|---|
| C=C1C[C@@H](SN)C(=O)C[C@H]1C | 0.0 |
| C=C1C[C@@H](SN)C(O)=C[C@H]1C | 8.7 ± 0.8 |
| C=C(CC1SNC1=O)C(C)C | 13.1 ± 0.8 |